Computed reactions, easiest found (electronic energies, gas phase; reactants and products apart; closed-shell steps only; from a machine-learned potential)

Reactions of COOC=O.ClC1=CCN1

| product | barrier (kcal/mol) | reaction energy (kcal/mol) | kind |
|---|---|---|---|
| COO[C@H](O)[C@H]1CN=C1Cl | 25.2 ± 0.7 | -18.0 ± 0.7 | addition |
| COO[C@H](O)[C@@H]1CN=C1Cl | 25.3 ± 0.7 | -18.5 ± 0.7 | addition |
| CO.O=COC1CN=C1Cl | 31.6 ± 2.2 | -67.2 ± 0.7 |  |
| COO.O=CN1CC=C1Cl | 34.0 ± 0.7 | -0.4 ± 0.7 |  |

Reactions of CC(/C=C\C(C)(C)C)=[O+]\[B-](F)(F)F

| product | barrier (kcal/mol) | reaction energy (kcal/mol) | kind |
|---|---|---|---|
| CC1=CC(C(C)(C)C)[O+]1[B-](F)(F)F | 41.0 ± 0.9 | +17.3 ± 0.9 | ring closure (ring of 4) |
| CC(C)=C/C=C(/C)[O+](C)[B-](F)(F)F | 67.7 ± 0.9 | +17.4 ± 0.9 | [1,5] shift of a group |

Reactions of C=CC(=S)C1=CN(N)C1

| product | barrier (kcal/mol) | reaction energy (kcal/mol) | kind |
|---|---|---|---|
| C=CC(=S)C(=C)/C=N/N | 20.3 ± 0.6 | -16.6 ± 0.6 | ring opening |
| C=CC(=S)C1=CN=C1.N | 57.6 ± 2.1 | +22.9 ± 0.6 | loss of ammonia |
| C=CC(=S)[C@H]1CN2N[C@H]12 | 65.8 ± 0.6 | +7.5 ± 0.7 |  |

Reactions of NCC1=NOCC=C1

| product | barrier (kcal/mol) | reaction energy (kcal/mol) | kind |
|---|---|---|---|
| C=C/C=C(/CN)N=O | 35.4 ± 0.6 | +19.7 ± 0.6 | ring opening |
| NCC1=CC=CON1 | 49.4 ± 0.6 | +9.0 ± 0.6 | [1,5] hydrogen shift |
| N=C(/C=C\C=O)CN | 55.1 ± 2.1 | -26.6 ± 0.6 |  |
| NCC1=NO[C@H]2C[C@@H]12 | 62.1 ± 0.6 | +5.7 ± 0.6 |  |
| N/C=C1\C=CCON1 | 63.6 ± 0.6 | +7.1 ± 0.6 | [1,3] hydrogen shift |
| C1=CCCON=1.C=N | 89.5 ± 0.6 | +68.3 ± 0.6 |  |
| C1CC2NCC2=NO1 | 90.1 ± 0.6 | +18.7 ± 0.6 |  |

Reactions of CSC(=N)C(=O)Cl

| product | barrier (kcal/mol) | reaction energy (kcal/mol) | kind |
|---|---|---|---|
| CSC(=O)C(=N)Cl | 57.2 ± 0.5 | -0.7 ± 0.5 |  |
| CSC#N.O[C]Cl | 60.7 ± 0.5 | +61.4 ± 0.5 |  |
| CSC1=NC1(O)Cl | 61.9 ± 2.1 | +32.9 ± 0.5 |  |
| N=C1SCC1(O)Cl | 90.3 ± 0.5 | +7.7 ± 0.5 |  |

Reactions of CC1=CON(C)[SiH2]C1C

| product | barrier (kcal/mol) | reaction energy (kcal/mol) | kind |
|---|---|---|---|
| C=N[SiH2][C@H](C)[C@H](C)C=O | 20.5 ± 0.7 | -31.6 ± 0.6 |  |